Computed barriers and reaction energies (electronic energies, gas phase; reactants and products apart; closed-shell steps only)

reactant: C/[CH:2]=[CH:1]\Br.[OH2:3]
product: C[CH:2]([CH2:1]Br)[OH:3]
bonds: broken O3–H4; formed C1–H4, C2–O3
barrier: 238 ± 2 kJ/mol
reaction energy: -68 ± 1 kJ/mol

reactant: C/[CH:2]=[CH:1]\Br.[OH2:3]
product: C[CH2:2][CH:1](Br)[OH:3]
bonds: broken O3–H4; formed C1–O3, C2–H4
barrier: 261 ± 1 kJ/mol
reaction energy: -70 ± 1 kJ/mol

reactant: COc1ccc([C:2](C)=[CH2:1])cc1.[OH2:3]
product: COc1ccc([CH:2](C)[CH2:1][OH:3])cc1
bonds: broken O3–H4; formed C1–O3, C2–H4
barrier: 260 ± 2 kJ/mol
reaction energy: -40 ± 2 kJ/mol

reactant: C=C(C)c1ccc(OC)[cH:2][cH:1]1.[OH2:3]
product: C=C(C)C1=CC=C(OC)[CH2:2][CH:1]1[OH:3]
bonds: broken O3–H4; formed C1–O3, C2–H4
barrier: 284 ± 2 kJ/mol
reaction energy: +79 ± 2 kJ/mol

reactant: COc1ccc(C(C)=[CH2:1])[cH:2]c1.[OH2:3]
product: COC1=C[CH2:2]/C(=C(\C)[CH2:1][OH:3])C=C1
bonds: broken O3–H4; formed C1–O3, C2–H4
barrier: 365 ± 2 kJ/mol
reaction energy: +84 ± 2 kJ/mol

reactant: C/[CH:2]=[CH:1]/O.[OH2:3]
product: C[CH2:2][CH:1](O)[OH:3]
bonds: broken O3–H4; formed C1–O3, C2–H4
barrier: 221 ± 1 kJ/mol
reaction energy: -79 ± 1 kJ/mol

reactant: C/[CH:2]=[CH:1]/O.[OH2:3]
product: C[CH:2]([CH2:1]O)[OH:3]
bonds: broken O3–H4; formed C1–H4, C2–O3
barrier: 267 ± 1 kJ/mol
reaction energy: -50 ± 1 kJ/mol

reactant: C/C=[CH:1]/O.[OH2:2]
product: CC=[C:1](O)[OH:2].[H:3][H:4]
bonds: broken C1–H3, O2–H4; formed C1–O2, H3–H4
barrier: 424 ± 1 kJ/mol
reaction energy: +65 ± 1 kJ/mol

reactant: C/C=[CH:1]/[Br:2].[OH2:3]
product: C/C=[CH:1]/[OH:3].[BrH:2]
bonds: broken C1–Br2, O3–H4; formed C1–O3, Br2–H4
barrier: 221 ± 2 kJ/mol
reaction energy: +17 ± 2 kJ/mol

reactant: C/[CH:2]=[CH:1]/Br.[OH2:3]
product: C[CH:2]([CH2:1]Br)[OH:3]
bonds: broken O3–H4; formed C1–H4, C2–O3
barrier: 234 ± 2 kJ/mol
reaction energy: -70 ± 1 kJ/mol

reactant: C/[CH:2]=[CH:1]/Br.[OH2:3]
product: C[CH2:2][CH:1](Br)[OH:3]
bonds: broken O3–H4; formed C1–O3, C2–H4
barrier: 260 ± 1 kJ/mol
reaction energy: -72 ± 1 kJ/mol

reactant: C/C=[CH:1]/Br.[OH2:2]
product: C/C=[C:1](/Br)[OH:2].[H:3][H:4]
bonds: broken C1–H3, O2–H4; formed C1–O2, H3–H4
barrier: 446 ± 1 kJ/mol
reaction energy: +85 ± 1 kJ/mol

reactant: C/C=C/C[C:1](C)=[O:2].[OH2:3]
product: C/C=C/C[C:1](C)([OH:2])[OH:3]
bonds: broken O3–H4; formed C1–O3, O2–H4
barrier: 161 ± 1 kJ/mol
reaction energy: -43 ± 1 kJ/mol

reactant: CC(=O)C/[CH:1]=[CH:2]/C.[OH2:3]
product: CC(=O)C[CH:1]([CH2:2]C)[OH:3]
bonds: broken O3–H4; formed C1–O3, C2–H4
barrier: 236 ± 1 kJ/mol
reaction energy: -68 ± 1 kJ/mol

reactant: CC(=O)C/[CH:1]=[CH:2]/C.[OH2:3]
product: CC(=O)C[CH2:1][CH:2](C)[OH:3]
bonds: broken O3–H4; formed C1–H4, C2–O3
barrier: 240 ± 1 kJ/mol
reaction energy: -56 ± 1 kJ/mol

reactant: C/C=C/C[C:1](=O)[CH3:2].[OH2:3]
product: C/C=C/C[C:1](=O)[OH:3].[CH4:2]
bonds: broken C1–C2, O3–H4; formed C1–O3, C2–H4
barrier: 293 ± 1 kJ/mol
reaction energy: -47 ± 1 kJ/mol

reactant: C=C(C)[C:1](C)=[O:2].[OH2:3]
product: C=C(C)[C:1](C)([OH:2])[OH:3]
bonds: broken O3–H4; formed C1–O3, O2–H4
barrier: 162 ± 1 kJ/mol
reaction energy: -22 ± 1 kJ/mol

reactant: CC(=O)[C:2](C)=[CH2:1].[OH2:3]
product: CC(=O)[C:2](C)([CH3:1])[OH:3]
bonds: broken O3–H4; formed C1–H4, C2–O3
barrier: 235 ± 1 kJ/mol
reaction energy: -63 ± 1 kJ/mol

reactant: CC(=O)[C:2](C)=[CH2:1].[OH2:3]
product: CC(=O)[CH:2](C)[CH2:1][OH:3]
bonds: broken O3–H4; formed C1–O3, C2–H4
barrier: 235 ± 1 kJ/mol
reaction energy: -43 ± 1 kJ/mol

reactant: C=[C:1](C)[C:2](C)=O.[OH2:3]
product: C=[CH:1]C.C[C:2](=O)[OH:3]
bonds: broken C1–C2, O3–H4; formed C1–H4, C2–O3
barrier: 287 ± 1 kJ/mol
reaction energy: -23 ± 1 kJ/mol

reactant: C=C(C)[C:1](=O)[CH3:2].[OH2:3]
product: C=C(C)[C:1](=O)[OH:3].[CH4:2]
bonds: broken C1–C2, O3–H4; formed C1–O3, C2–H4
barrier: 321 ± 1 kJ/mol
reaction energy: -43 ± 1 kJ/mol